Loss of carbon dioxide: 8 computed examples (gas phase, electronic energies; products apart; closed-shell steps only)

barrier, reaction energy in kcal/mol
C=C(O)C(Br)C(=O)O → C=C(O)CBr.O=C=O: 77.2 ± 0.6, -7.4 ± 0.6
CC1=[NH+]C[BH-](C(=O)O)O1 → CC1=[NH+]C[BH2-]O1.O=C=O: 65.6 ± 0.7, +6.1 ± 0.6
O=C(O)C1COCO1 → C1COCO1.O=C=O: 81.8 ± 0.3, -4.8 ± 0.3
O=C(O)CC1COCO1 → CC1COCO1.O=C=O: 77.2 ± 0.4, -4.7 ± 0.4
C=C(O)C(Br)C(=O)O → C/C(O)=C/Br.O=C=O: 33.2 ± 0.6, -10.9 ± 0.6
C=C(O)C(Br)C(=O)O → C/C(O)=C\Br.O=C=O: 38.9 ± 0.6, -6.5 ± 0.6
O=C([SiH3])OC(=O)Cl → O=C([SiH3])Cl.O=C=O: 12.5 ± 0.5, -19.4 ± 0.5
O=CC1(OC(=O)O)CS1 → O=C1CSC1O.O=C=O: 22.2 ± 0.6, -9.4 ± 0.6